Loss of formic acid, calculated barrier (gas phase, no zero-point energy; closed-shell steps only; ±0.6 kcal/mol)

barrier in kcal/mol
O[C@@H]1OC[C@@H](P)CS1 → O=CO.PCC1CS1: 68
CCC(C)(N)OC(O)O → CCC(C)(N)O.O=CO: 39
COC(C)(C#CO)C(O)O → COC(C)=C=CO.O=CO: 42
CCO[C@@H](COC=O)[C@H](C)N → C=C(OCC)C(C)N.O=CO: 57
C/N=C(\F)C(O)OCO → CN/C(F)=C/O.O=CO: 57